Easiest computed reactions found for COC(=O)/C=C\CCl, by partner (gas phase, electronic energies; relative to separate molecules; from a machine-learned potential, ±0.8 kcal/mol)

| partner | products | barrier (kcal/mol) | reaction energy (kcal/mol) |
|---|---|---|---|
| dimethylborane | COC(/C=C\CCl)OB(C)C | 8.1 | -34.6 |
| formonitrile oxide | COC(=O)[C@@H]1C=NO[C@@H]1CCl | 11.0 | -43.8 |
| pyrrole | COC(=O)[C@@H]1[C@H](CCl)[C@@H]2C=C[C@H]1N2 | 24.0 | -4.6 |
| silane | CO/C(=C/CCCl)O[SiH3] | 33.0 | -28.6 |
| formic acid | COC(=O)C(/C=C/Cl)C(O)O | 40.0 | -0.8 |